Calculated reactions and barriers (electronic energies, gas phase; products apart; closed-shell steps only)

reactant: CC(=O)C(=C=S)C(=[NH:1])[SH:2]
product: CC(=O)C(=C=S)C([NH2:1])=[S:2]
bonds: broken S2-H3; formed N1-H3
barrier: 24.9 ± 0.7 kcal/mol
reaction energy: -15.2 ± 0.6 kcal/mol

reactant: CC(=[O:1])[C:2](=C=S)[C:3](S)=[NH:4]
product: CC([OH:1])=[C:2]=C=S.S[C:3]#[N:4]
bonds: broken C2-C3, N4-H5; formed O1-H5
barrier: 36.7 ± 0.7 kcal/mol
reaction energy: 31.5 ± 0.6 kcal/mol

reactant: CC(=O)C(C(=N)[SH:3])=[C:1]=[S:2]
product: CC(=O)C1=[C:1]([SH:2])[S:3]C1=N
bonds: broken S3-H4; formed C1-S3, S2-H4
barrier: 50.2 ± 0.8 kcal/mol
reaction energy: -5.0 ± 0.7 kcal/mol

reactant: C/C=C/[N:1]=C/[CH2:2]C
product: C/C=C/[NH:1]/C=[CH:2]/C
bonds: broken C2-H3; formed N1-H3
barrier: 69.6 ± 0.5 kcal/mol
reaction energy: 4.7 ± 0.5 kcal/mol

reactant: C/[CH:1]=C/N=[CH:2]/C[CH3:3]
product: C[CH2:1]/C=N/[CH:2]1C[CH2:3]1
bonds: broken C3-H4; formed C1-H4, C2-C3
barrier: 73.1 ± 0.5 kcal/mol
reaction energy: 10.3 ± 0.5 kcal/mol

reactant: NC1=[CH:1]C[O:2][O:3]N1
product: N/C(=[NH+]/[O-:3])[CH:1]1C[O:2]1
bonds: broken O2-O3; formed C1-O2
barrier: 16.5 ± 2.1 kcal/mol
reaction energy: -23.5 ± 0.5 kcal/mol

reactant: CC[C@@](C)(O)[C@@:1]1([CH2:2]C)C[NH:3]1
product: CCC(C)(O)[C:1]1=[N:3]C1.C[CH3:2]
bonds: broken C1-C2, N3-H4; formed C2-H4
barrier: 102.5 ± 0.8 kcal/mol
reaction energy: 30.0 ± 0.7 kcal/mol

reactant: C=CS[C@H](C)[C@@H:1]([NH2:2])[OH:3]
product: C=CSC(C)[CH:1]=[O:3].[NH3:2]
bonds: broken C1-N2, O3-H4; formed N2-H4
barrier: 40.4 ± 0.6 kcal/mol
reaction energy: 9.4 ± 0.6 kcal/mol

reactant: C=CS[C@H](C)[C@@H:1]([NH2:2])[OH:3]
product: C=CSC(C)[CH:1]=[NH:2].[OH2:3]
bonds: broken C1-O3, N2-H4; formed O3-H4
barrier: 57.0 ± 0.6 kcal/mol
reaction energy: 11.5 ± 0.6 kcal/mol

reactant: C[C@:1]1([Cl:2])[NH:3][C@H:4]1[NH:5]O
product: C[C:1](=[NH:3])/[CH:4]=[N:5]/O.[ClH:2]
bonds: broken C1-Cl2, N3-C4, N5-H6; formed Cl2-H6
barrier: 24.5 ± 0.5 kcal/mol
reaction energy: -14.6 ± 0.5 kcal/mol

reactant: C[C@@:1]1(Cl)[NH:2][C@@H:3]1NO
product: C[CH:1](Cl)/[N:2]=[CH:3]/NO
bonds: broken C1-C3, N2-H4; formed C1-H4
barrier: 73.7 ± 0.5 kcal/mol
reaction energy: -19.9 ± 0.5 kcal/mol

reactant: ON[C@H]1[C@:2](Cl)([CH3:1])[NH:3]1
product: ONC([C:2](Cl)=[CH2:1])[NH2:3]
bonds: broken C1-H4, C2-N3; formed N3-H4
barrier: 76.8 ± 0.5 kcal/mol
reaction energy: -9.2 ± 0.5 kcal/mol

reactant: C1SS[CH:2]([Cl:1])[CH2:3]1
product: C1SS[CH:2]=[CH:3]1.[ClH:1]
bonds: broken Cl1-C2, C3-H4; formed Cl1-H4
barrier: 44.7 ± 0.5 kcal/mol
reaction energy: 16.0 ± 0.4 kcal/mol

reactant: ClC1S[S:3][CH2:2][CH2:1]1
product: ClC(S[SH:3])[CH:1]=[CH2:2]
bonds: broken C1-H4, C2-S3; formed S3-H4
barrier: 68.6 ± 2.0 kcal/mol
reaction energy: 16.3 ± 0.4 kcal/mol

reactant: ClC1C[CH2:1][S:2][S:3]1
product: ClC(C[CH:1]=[S:2])[SH:3]
bonds: broken C1-H4, S2-S3; formed S3-H4
barrier: 76.5 ± 2.0 kcal/mol
reaction energy: 20.2 ± 0.4 kcal/mol

reactant: CC1(C)N[CH2:3][C:1]1(C)[Cl:2]
product: CC1(C)N[CH:3]=[C:1]1C.[ClH:2]
bonds: broken C1-Cl2, C3-H4; formed Cl2-H4
barrier: 54.6 ± 0.6 kcal/mol
reaction energy: 22.0 ± 0.6 kcal/mol

reactant: CC1(C)NC[C:2]1([CH3:1])[Cl:3]
product: CC1(C)NC[C:2]1=[CH2:1].[ClH:3]
bonds: broken C1-H4, C2-Cl3; formed Cl3-H4
barrier: 57.8 ± 0.6 kcal/mol
reaction energy: 23.6 ± 0.6 kcal/mol

reactant: CC1(C)N[CH2:3][C:1]1(C)[Cl:2]
product: CC1(C)N[C@H:3]([Cl:2])[C@@H:1]1C
bonds: broken C1-Cl2, C3-H4; formed C1-H4, Cl2-C3
barrier: 67.1 ± 0.6 kcal/mol
reaction energy: -2.4 ± 0.6 kcal/mol

reactant: CC1(Cl)C[NH:1][C:2]1(C)[CH3:3]
product: CC1(Cl)C[N:1]=[C:2]1C.[CH4:3]
bonds: broken N1-H4, C2-C3; formed C3-H4
barrier: 85.8 ± 2.1 kcal/mol
reaction energy: 14.6 ± 0.6 kcal/mol